Loss of methylamine, calculated barrier and reaction energy (electronic energies, gas phase; products apart; closed-shell steps only)

barrier, reaction energy in eV
CNC(C)(C)CCCl>>C=C(C)CCCl.CN  3.10 ± 0.02  0.82 ± 0.02
CN[C@@](O)(SC)[C@H](C)O[SiH3]>>CN.CSC(=O)C(C)O[SiH3]  1.51 ± 0.03  0.13 ± 0.03
C/C=C\C(O)=C(\C)[SiH2]CN>>C/C=C\C(=O)C(C)=[SiH2].CN  3.58 ± 0.03  1.51 ± 0.03
NCC(=S)S>>CN.S=C=S  3.14 ± 0.09  -0.09 ± 0.02
CNC(C)C([SiH3])=C=O>>C=CC([SiH3])=C=O.CN  3.11 ± 0.02  0.80 ± 0.02
CNC(CN=C(C)C)OCCl>>CC(C)=N/C=C\OCCl.CN  2.93 ± 0.03  1.08 ± 0.03